Computed reactions and their energies (electronic energies, gas phase; products apart; closed-shell steps only; ±3 kJ/mol)

reaction, reaction energy (kJ/mol)
CC(C)(C)[C@H]1CC[C@H]1C(N)=O>>CC(C)(C)[C@H]1CC[C@H]1C(=N)O  49
CC(C)(C)[C@H]1CC[C@H]1C(N)=O>>C=CC(C)(C)C.C=CC(N)=O  84
N[C@H]1CC[C@@H]1CCl>>N[C@H]1CC[C@H](Cl)C1  -74
N[C@H]1CC[C@@H]1CCl>>N[C@H]1CCC[C@@H]1Cl  -81
N[C@H]1CC[C@@H]1CCl>>ClCC1C=CC1.N  88
N[C@H]1CC[C@@H]1CCl>>C=CC(N)CCCl  -7
N[C@H]1CC[C@@H]1CCl>>N=CCCCCCl  -30
CC1=CC(Cl)=CP(N)C1>>CC1=CP(N)CC(Cl)=C1  2
CC1=CC(Cl)=CP(N)C1>>CC1(N)C=C(Cl)C=PC1  71
CC1=CC(Cl)=CP(N)C1>>C=C(C)/C=C(Cl)\C=P\N  95
CC1=CC(Cl)=CP(N)C1>>C=C1C=C(Cl)CP(N)C1  1
CC1=CC(Cl)=CP(N)C1>>CC1C=C(Cl)C=P(=N)C1  105
CC1=CC(Cl)=CP(N)C1>>C[C@H]1C=C(Cl)[C@@H]2NP2C1  73
CC1=CC(Cl)=CP(N)C1>>CC1=CC(Cl)C=P(N)=C1  146